Isomers, calculated energies in kJ/mol (gas phase, no zero-point energy; best shapes found)

| isomer | energy |
|---|---|
| C[C@H]1NCN[C@]1(O)CS | 0 |
| CC(NCN)C(=O)CS | 19 ± 3 |
| CC(NCN)/C(O)=C\S | 53 ± 3 |

| isomer | energy |
|---|---|
| CC1(C)CCNOC1 | 0 |
| CC1NOCC1(C)C | 10 ± 2 |
| C=CC(C)(C)CON | 77 ± 2 |

| isomer | energy |
|---|---|
| CC(C)C(=O)/C=C\O | 0 |
| CC(C)/C(O)=C/C=O | 2 ± 1 |
| CC1(C)[C@H](O)[C@H]1C=O | 99 ± 1 |

| isomer | energy |
|---|---|
| O=CC1=NOC1 | 0 |
| C=C(C=O)N=O | 13 ± 9 |
| O=NC1=COC1 | 103 ± 2 |
| O/N=C1/C=[O+][CH-]1 | 268 ± 9 |